Easiest reactions found, calculated (gas phase, electronic energies; products apart; closed-shell steps only; machine-learned potential)

From CCO/C(C)=C1\CN1O
* CCOC(C)(O)C1=NC1, Ea = 40 ± 1 kcal/mol   energy change -38 ± 1 kcal/mol
* C=C(OCC)C1=NC1.O, Ea = 42 ± 1 kcal/mol   energy change -24 ± 1 kcal/mol
* C=C.CC(=O)C1CN1O, Ea = 47 ± 1 kcal/mol   energy change -2 ± 1 kcal/mol
* CCO/C(C)=C/CN=O, Ea = 58 ± 1 kcal/mol   energy change -18 ± 1 kcal/mol
From F[C@]1([SiH3])CCCC[C@]1(F)Cl
* FC1=C(Cl)CCCC1.F[SiH3], Ea = 42 ± 1 kcal/mol   energy change -21 ± 1 kcal/mol
* F[SiH2][C@@H]1CCCC[C@]1(F)Cl, Ea = 44 ± 1 kcal/mol   energy change -56 ± 1 kcal/mol
* Cl.FC1=CCCCC1(F)[SiH3], Ea = 58 ± 1 kcal/mol   energy change 20 ± 1 kcal/mol
* F.FC1(Cl)CCCCC1=[SiH2], Ea = 72 ± 1 kcal/mol   energy change 26 ± 1 kcal/mol
From O=C1CCC2(CC2)OC1
* C/C=C1\CCC(=O)CO1, Ea = 68 ± 1 kcal/mol   energy change -8 ± 1 kcal/mol
* CCC1=CCC(=O)CO1, Ea = 70 ± 2 kcal/mol   energy change -12 ± 1 kcal/mol
* OC1=CCC2(CC2)OC1, Ea = 71 ± 1 kcal/mol   energy change 9 ± 1 kcal/mol
* OC1=COC2(CC1)CC2, Ea = 71 ± 1 kcal/mol   energy change 9 ± 1 kcal/mol
* C=CC1(OCC=O)CC1, Ea = 83 ± 1 kcal/mol   energy change 27 ± 1 kcal/mol
* O=C(CO)CC=C1CC1, Ea = 85 ± 1 kcal/mol   energy change 20 ± 1 kcal/mol